Computed reactant, transition state and product (gas phase, electronic energies; ±2 kJ/mol)

CB/C(=C/S)NC → CB/C(=C/[S-])[NH2+]C ([1,4] hydrogen shift)

17
reactant, positions in Å
C 2.663 0.350 0.198
B 1.318 0.282 -0.594
C 0.010 -0.355 -0.096
C -0.033 -0.981 1.109
S -1.375 -1.882 1.731
N -1.168 -0.360 -0.904
C -2.157 0.643 -0.501
H 3.481 -0.020 -0.424
H 2.692 -0.176 1.150
H 2.901 1.401 0.386
H 1.290 0.766 -1.693
H 0.825 -0.956 1.764
H -2.043 -1.860 0.565
H -0.905 -0.184 -1.864
H -1.758 1.662 -0.519
H -2.499 0.433 0.511
H -3.015 0.588 -1.169

17
transition state, 22 kJ/mol above the reactant
C 2.544 0.576 0.314
B 1.180 0.435 -0.443
C 0.036 -0.445 0.017
C 0.033 -1.232 1.141
S -1.325 -2.207 1.492
N -1.219 -0.558 -0.715
C -2.059 0.640 -0.622
H 3.357 0.249 -0.340
H 2.624 0.027 1.250
H 2.747 1.631 0.518
H 1.028 1.052 -1.463
H 0.887 -1.244 1.803
H -1.732 -1.570 0.144
H -1.056 -0.807 -1.683
H -1.537 1.522 -0.993
H -2.313 0.792 0.425
H -2.973 0.489 -1.193

17
product, -9 kJ/mol relative to the reactant
C 2.560 0.543 0.265
B 1.181 0.366 -0.459
C 0.052 -0.460 0.063
C -0.019 -1.242 1.209
S -1.332 -2.184 1.657
N -1.211 -0.537 -0.711
C -2.084 0.645 -0.536
H 3.372 0.213 -0.389
H 2.656 0.013 1.212
H 2.749 1.604 0.452
H 1.003 0.927 -1.511
H 0.863 -1.234 1.842
H -1.697 -1.370 -0.294
H -1.013 -0.692 -1.693
H -1.550 1.522 -0.883
H -2.300 0.728 0.525
H -3.005 0.506 -1.099

Bond lengths, start to saddle to product (Å; atoms in order): S5-H13 1.34, 1.55, 2.15; N6-H13 2.28, 1.42, 1.05